Calculated reaction energies (electronic energies, gas phase; products apart; closed-shell steps only; from a machine-learned potential, ±0.5 kcal/mol)

C/C=C(/F)Cl
1. CC#CCl.F; ΔE = 29 kcal/mol  (loss of hydrogen fluoride)
2. C/C(Cl)=C/F; ΔE = 0 kcal/mol